Computed reactions, easiest found (gas phase, electronic energies; relative to separate molecules; products apart, ions in contact; closed-shell steps only)

Start: C=C(COC)C(S)CC

| product | reaction energy (kJ/mol) | barrier (kJ/mol) |
|---|---|---|
| C=C(C)C(S)CC.C=O | 26 ± 3 | 204 ± 3 |
| CC[C@H]1S[C@]1(C)COC | -35 ± 3 | 216 ± 3 |
| CC[C@H]1S[C@@]1(C)COC | -35 ± 3 | 230 ± 3 |
| C=C(/C=C/C)COC.S | 66 ± 3 | 265 ± 9 |

Start: CC(=N)CC=N.CCCN=C=N

| product | reaction energy (kJ/mol) | barrier (kJ/mol) |
|---|---|---|
| CCCN(C#N)C(N)CC(C)=N | -91 ± 4 | 73 ± 4 |
| CC/C=N\C(=N)NCCC(C)=N | -114 ± 4 | 134 ± 4 |

Start: CC(=O)C1=CNC1(C)/C=C/F

| product | reaction energy (kJ/mol) | barrier (kJ/mol) |
|---|---|---|
| CC(=O)/C(C=N)=C(C)/C=C/F | -53 ± 3 | 117 ± 3 |
| CC(=O)[C@]12C=N[C@@]1(C)[C@H]2CF | 48 ± 3 | 230 ± 3 |

Start: C=N[C@]1(O)C=N[C@H]1C

| product | reaction energy (kJ/mol) | barrier (kJ/mol) |
|---|---|---|
| C=N/C(O)=C\N=C/C | -41 ± 2 | 138 ± 2 |
| C=N/C(O)=C/N=C/C | -78 ± 2 | 150 ± 2 |
| C=NC(=O)C(C)N=C | -73 ± 2 | 209 ± 9 |
| CC1=N[C@H]2CN[C@@]12O | -4 ± 2 | 302 ± 3 |

Start: C/C(O)=C(/C)C(F)C(C)C

| product | reaction energy (kJ/mol) | barrier (kJ/mol) |
|---|---|---|
| CC(=O)[C@H](C)[C@H](F)C(C)C | -39 ± 3 | 260 ± 3 |
| C=C(O)/C(C)=C\C(C)C.F | 65 ± 3 | 280 ± 3 |
| C=C=C(C)C(F)C(C)C.O | 127 ± 3 | 357 ± 3 |
| C.CC(=C=O)C(F)C(C)C | 67 ± 3 | 382 ± 3 |

Start: COSC(O)P.NC#CN=S

| product | reaction energy (kJ/mol) | barrier (kJ/mol) |
|---|---|---|
| COSC(O)PC(N)=C=NS | -182 ± 3 | 73 ± 9 |
| COSC(O)PN(S)C#CN | -128 ± 3 | 161 ± 9 |
| COS.N=C=CN=S.O=CP | 57 ± 9 | 173 ± 9 |
| COSC(P)OSN=C=CN | -114 ± 3 | 178 ± 3 |

Start: CB1CNC1C=N

| product | reaction energy (kJ/mol) | barrier (kJ/mol) |
|---|---|---|
| CB1CNC=CN1 | -237 ± 2 | 35 ± 2 |
| C[BH-]1C[NH+]=C1C=N | 28 ± 2 | 71 ± 2 |
| CBCNC=C=N | 68 ± 2 | 152 ± 2 |
| CB1CN/C1=C/N | -8 ± 2 | 215 ± 2 |
| C=BC(C=N)NC | 97 ± 2 | 235 ± 2 |

Start: C/C([O-])=C/C#N

| product | reaction energy (kJ/mol) | barrier (kJ/mol) |
|---|---|---|
| CC(=O)C1[C-]=N1 | 206 ± 2 | 274 ± 2 |
| C=C([O-])CC#N | 61 ± 2 | 280 ± 2 |
| [CH-]=C(C)OC#N | 294 ± 2 | 328 ± 2 |
| C.N#CC#C[O-] | 61 ± 2 | 334 ± 2 |
| CC=C=O.[C-]#N | 143 ± 2 | 389 ± 2 |